Loss of ammonia, calculated barrier and reaction energy (gas phase, no zero-point energy; products apart; closed-shell steps only; machine-learned potential, ±2 kJ/mol)

(barrier, reaction energy; kJ/mol)
- CC#C[C@@H](C)[C@@](C)(N)CS → CC#CC(C)/C(C)=C/S.N: 276, 67
- CC(C)C(N)O → CC(C)=CO.N: 349, 72
- N[C@@H](O)[C@H]1NCSN1 → N.O=CC1NCSN1: 183, 55
- N[C@@H](O)[C@@]1([C@@H](F)NO)C[C@H]1S → N.O=C[C@@]1([C@@H](F)NO)C[C@H]1S: 163, 45
- NP1CCCC1 → C1=PCCC1.N: 251, 111
- CNC(S)CNN → CNC(S)C=N.N: 311, -44
- NOCC(=O)C=O → N.O=CC(=O)C=O: 212, -96
- C/C(Cl)=C(/C#CF)C(C)N → C=C/C(C#CF)=C(\C)Cl.N: 305, 60
- C[C@@H](N)[C@@H](C)[SiH3] → C/C=C(\C)[SiH3].N: 276, 55
- C[C@@H](N)[C@H]1[C@H](O)ON1C → C=C[C@H]1[C@H](O)ON1C.N: 324, 79
- CC(N)(N)C1(N)CC1 → C=C(N)C1(N)CC1.N: 288, 63
- C/C(O)=C(/Cl)C(N)N → C/C(O)=C(/Cl)C=N.N: 241, 42